Calculated barriers (gas phase, no zero-point energy; ±0.6 kcal/mol)

Reactant: C=C1CNN1/C(O)=N/C
Product: C/N=C(\[O-])[N+]1=C(C)CN1
Barrier: 27 kcal/mol